Computed reactions, easiest found (gas phase, no zero-point energy; reactants and products apart)

From CC(C)(CO)OC=S

| product | reaction energy (kcal/mol) | barrier (kcal/mol) | kind |
|---|---|---|---|
| CC1(C)COC(S)O1 | -4.8 ± 0.6 | 33.4 ± 0.6 |  |
| CC(C)=CO.O=CS | 9.3 ± 0.6 | 36.5 ± 0.6 |  |
| C=C(C)CO.O=CS | 13.7 ± 0.6 | 40.1 ± 0.6 |  |
| CC1(C)OCSC1O | -10.8 ± 0.6 | 61.2 ± 0.6 |  |
| CC(C)(C=O)OC=S.[H][H] | 23.4 ± 0.6 | 94.2 ± 0.6 | loss of hydrogen |
| C=O.CC(C)OC=S | 16.1 ± 0.6 | 99.4 ± 0.6 | loss of formaldehyde |

From C=C1N([SiH3])C1(C)CO

| product | reaction energy (kcal/mol) | barrier (kcal/mol) | kind |
|---|---|---|---|
| CC1(CO)C/C1=N/[SiH3] | 1.0 ± 0.6 | 37.7 ± 2.1 | [1,3] shift of a group |
| CC1(CO)C/C1=N\[SiH3] | 0.1 ± 0.6 | 39.5 ± 2.1 | [1,3] shift of a group |
| C=C1N2[SiH2]OCC12C.[H][H] | -11.0 ± 0.6 | 45.7 ± 0.6 | loss of hydrogen |
| C=C(N[SiH3])/C(C)=C/O | -24.9 ± 0.6 | 53.7 ± 0.6 |  |
| C=C(CO)C(=C)N[SiH3] | -19.5 ± 0.6 | 59.9 ± 0.6 |  |

From C/C(F)=C(/O)Cl.SC1=C(Cl)SC1

| product | reaction energy (kcal/mol) | barrier (kcal/mol) | kind |
|---|---|---|---|
| C[C@@H](F)[C@@](O)(Cl)[C@@]1(Cl)SCC1=S | -31.4 ± 0.8 | 18.9 ± 0.8 | addition |
| C[C@@](F)(C(=O)Cl)[C@@]1(Cl)SC[C@@H]1S | -42.6 ± 0.8 | 21.1 ± 0.8 | addition |
| C[C@@](F)(C(=O)Cl)[C@]1(S)CS[C@H]1Cl | -40.4 ± 0.8 | 24.6 ± 0.8 | addition |